Substituent effects on [R]c1ccccn1 with hydrogen cyanide (addition), calculated (gas phase, no zero-point energy; relative to separate molecules; closed-shell steps only; lowest routes found; ±3 kJ/mol)

R = trifluoromethyl: C#N.FC(F)(F)c1ccccn1 → N#CC1(C(F)(F)F)C=CCC=N1

| R | barrier (kJ/mol) | reaction energy (kJ/mol) |
|---|---|---|
| methoxy | 218 | +67 |
| oxiranyl | 220 | +41 |
| acetyl | 224 | +52 |
| trifluoromethyl | 226 | +43 |
| trifluoromethoxy | 236 | +66 |